Easiest reactions found, calculated (gas phase, electronic energies; reactants and products apart; closed-shell steps only)

Reactions of NCCC(O)(F)NN
→ F.NCCC(=O)NN: ΔE = -2.6 ± 0.6 kcal/mol, activation energy 29.0 ± 0.6 kcal/mol
→ NCCC(=O)F.NN: ΔE = 10.3 ± 0.6 kcal/mol, activation energy 38.3 ± 0.6 kcal/mol
→ NCC/C(F)=N/N.O: ΔE = 13.5 ± 0.6 kcal/mol, activation energy 66.8 ± 0.6 kcal/mol
→ NCC/C(F)=N\N.O: ΔE = 15.2 ± 0.6 kcal/mol, activation energy 67.0 ± 0.6 kcal/mol

---

Reactions of CC(C)(N)CC#N
→ C=C=N.CC(C)=N: ΔE = 44.3 ± 0.5 kcal/mol, activation energy 54.0 ± 0.5 kcal/mol
→ CC(C)=CC#N.N: ΔE = 13.7 ± 0.5 kcal/mol, activation energy 58.0 ± 0.5 kcal/mol
→ CC1(C)CC(=N)N1: ΔE = 14.6 ± 0.5 kcal/mol, activation energy 90.6 ± 0.5 kcal/mol
→ CC(C)(N)C=C=N: ΔE = 28.3 ± 0.5 kcal/mol, activation energy 94.4 ± 0.5 kcal/mol
→ CC1(N)CC(=N)C1: ΔE = 23.7 ± 0.5 kcal/mol, activation energy 106.5 ± 0.6 kcal/mol

---

Reactions of C/N=C(/C)BN.CC1=C(C=N)NO1
→ C/N=C(/C)BNC(N)C1=C(C)ON1: ΔE = -12.4 ± 0.9 kcal/mol, activation energy 49.5 ± 0.9 kcal/mol

---

Reactions of CC(C)=C(C)C(CS)N=O
→ C/C(=C\N=O)C(C)C.C=S: ΔE = 23.0 ± 0.7 kcal/mol, activation energy 38.8 ± 0.7 kcal/mol
→ C[C@@H]1[C@@H](N=O)CSC1(C)C: ΔE = -19.5 ± 0.7 kcal/mol, activation energy 56.2 ± 2.1 kcal/mol

---

Reactions of C=CC(=C)C/C(O)=C\C
→ C=C[C@@]1(C)C[C@]1(O)C=C: ΔE = 14.2 ± 0.4 kcal/mol, activation energy 41.6 ± 0.4 kcal/mol
→ C=C1CCC(C)C(=O)C1: ΔE = -30.3 ± 0.4 kcal/mol, activation energy 46.5 ± 0.4 kcal/mol
→ C=C[C@@]12C[C@H](C)[C@]1(O)C2: ΔE = 15.7 ± 0.4 kcal/mol, activation energy 67.8 ± 2.0 kcal/mol
→ C=C1CCO/C(=C/C)C1: ΔE = -7.0 ± 0.4 kcal/mol, activation energy 69.5 ± 0.4 kcal/mol

---

Reactions of C=CC1C[SiH2]N1C
→ C=N[SiH2]C/C=C/C: ΔE = -5.3 ± 0.5 kcal/mol, activation energy 42.7 ± 0.5 kcal/mol
→ C=CCC[SiH2]N=C: ΔE = -1.8 ± 0.5 kcal/mol, activation energy 54.1 ± 2.1 kcal/mol
→ C/C=C\C/[SiH]=N/C: ΔE = 13.8 ± 0.5 kcal/mol, activation energy 57.7 ± 0.5 kcal/mol
→ C=CC=C.CN=[SiH2]: ΔE = 45.7 ± 0.5 kcal/mol, activation energy 63.5 ± 0.5 kcal/mol
→ C=[C-]C1C[SiH2][NH+]1C: ΔE = 67.5 ± 0.5 kcal/mol, activation energy 69.9 ± 0.5 kcal/mol